Calculated reactions, lowest barriers found (electronic energies, gas phase; relative to separate molecules; products apart, ions in contact; machine-learned potential)

Brc1ccc[nH]1.S

| product | barrier (kJ/mol) | reaction energy (kJ/mol) | kind |
|---|---|---|---|
| SC1(Br)C=CCN1 | 162 ± 2 | -1 ± 2 | addition |
| S[C@@H]1C=C[C@@H](Br)N1 | 164 ± 2 | -9 ± 2 | addition |
| S[C@@H]1C=CN[C@H]1Br | 190 ± 2 | -15 ± 2 | addition |
| SC1C=C(Br)NC1 | 194 ± 3 | 9 ± 2 | addition |
| SC1CC=C(Br)N1 | 197 ± 2 | 11 ± 2 | addition |
| SC1(Br)CC=CN1 | 201 ± 2 | -6 ± 2 | addition |

Oc1ccccc1.Sc1ccc[nH]1

| product | barrier (kJ/mol) | reaction energy (kJ/mol) | kind |
|---|---|---|---|
| OC1=C[C@@H]([C@H]2C=CNC2=S)CC=C1 | 156 ± 4 | 52 ± 4 | addition |
| SC1=CCC(Oc2ccccc2)N1 | 192 ± 4 | 20 ± 4 | addition |

C#[N+][O-].OB(O)c1ccc[nH]1

| product | barrier (kJ/mol) | reaction energy (kJ/mol) | kind |
|---|---|---|---|
| O/N=C\c1ccc(B(O)O)[nH]1 | 77 ± 3 | -170 ± 3 | addition |
| O/N=C\n1cccc1B(O)O | 122 ± 3 | -108 ± 3 | addition |
| O/N=C\OB(O)c1ccc[nH]1 | 139 ± 3 | -100 ± 3 | addition |
| C#N.[O-][NH+]1C=CC=C1B(O)O | 271 ± 4 | 103 ± 3 | substitution at oxygen |

CCOC(C)=N.O=C=C1SC1F

| product | barrier (kJ/mol) | reaction energy (kJ/mol) | kind |
|---|---|---|---|
| CCOC(C)=[NH2+].O=C=C=C(F)[S-] | 171 ± 9 | -77 ± 4 |  |
| CC(=N)O[C@@H](C)[C@@]1(C=O)S[C@H]1F | 197 ± 9 | -166 ± 4 | addition |
| CCOC(=N)CC(=O)[C@@H]1S[C@H]1F | 251 ± 4 | -169 ± 4 | addition |

CC1(N2CC2)CC(=S)S1

| product | barrier (kJ/mol) | reaction energy (kJ/mol) | kind |
|---|---|---|---|
| C=C(C)N1CC1.S=C=S | 133 ± 3 | 22 ± 3 | retro-[2+2] cycloaddition |
| C=C(CC(=S)S)N1CC1 | 143 ± 3 | 43 ± 3 |  |
| CC(=S)CC(=S)N1CC1 | 192 ± 3 | 15 ± 3 |  |

C/C=C(O)/C=C/Br

| product | barrier (kJ/mol) | reaction energy (kJ/mol) | kind |
|---|---|---|---|
| C[C@@H]1C(O)=C[C@H]1Br | 158 ± 2 | 22 ± 2 | ring closure (ring of 4) |
| CCC(=O)/C=C/Br | 267 ± 2 | -34 ± 2 | [1,3] hydrogen shift |
| C=C/C(O)=C\CBr | 303 ± 2 | 2 ± 2 | [1,5] hydrogen shift |

C[C@@H]1CCN[C@](C)(O)C1

| product | barrier (kJ/mol) | reaction energy (kJ/mol) | kind |
|---|---|---|---|
| CC(=O)CC(C)CCN | 177 ± 3 | 32 ± 3 |  |
| C[C@H]1[CH-][C@@](C)(O)[NH2+]CC1 | 301 ± 3 | 271 ± 3 | hydrogen shift |
| C.CC1CCNC(=O)C1 | 308 ± 3 | -17 ± 3 | loss of methane |
| CC(=O)NCCC(C)C | 330 ± 3 | -25 ± 3 |  |
| C.CC1C[CH-][NH+]=C(O)C1 | 358 ± 3 | 231 ± 3 | loss of methane |
| C=C(O)NCCC(C)C | 419 ± 3 | 81 ± 3 |  |

O=C1PCC1=S.O=C=C1C2=NC12

| product | barrier (kJ/mol) | reaction energy (kJ/mol) | kind |
|---|---|---|---|
| O=C=C1C=NC1P1CC(=S)C1=O | -15 ± 4 | -349 ± 4 |  |
| O=C=C=C=N/C=[S+]\C1=C([O-])PC1 | 122 ± 4 | -275 ± 4 |  |